Ring opening, calculated (gas phase, no zero-point energy)

barrier, reaction energy in kcal/mol
- SC1=C2CN2O1 → O=C(S)C1=NC1: 3.7 ± 0.4, -85.9 ± 0.4
- C=C(C)C1(N=O)O[SiH2]1 → C=C(C)C(=[N+]=O)[SiH2][O-]: 16.6 ± 0.6, -1.1 ± 0.6
- CC1=C(F)N(C)C1 → C=C(C)/C(F)=N/C: 28.8 ± 0.5, -26.2 ± 0.5
- Cl[C@]12C=C[C@H]1OC2 → ClC1=CC=COC1: 35.0 ± 2.1, -35.6 ± 0.5
- CC1=C=C(C)C(N)=C([SiH3])O1 → CC#C/C(C)=C(/N)C(=O)[SiH3]: 15.2 ± 0.7, -19.5 ± 0.7
- O=C(Cl)C1(Cl)N=C1Br → [O-]/C(Cl)=C(/Cl)[N+]#CBr: 45.6 ± 2.1, 9.3 ± 0.6